Lowest calculated barriers found (gas phase, no zero-point energy; products apart; closed-shell steps only)

reaction, reaction energy, barrier (kcal/mol)
FC1C=NC1 -> C=N/C=C/F | -6 ± 1 | 31 ± 1
FC1C=NC1 -> C#N.C=CF | -2 ± 1 | 48 ± 2
FC1C=NC1 -> F[C@@H]1[C@H]2CN12 | +16 ± 1 | 72 ± 1
FC1C=NC1 -> [C-]#[N+]CCF | -9 ± 1 | 73 ± 1
FC1C=NC1 -> FCC1C=N1 | +12 ± 1 | 76 ± 1
FC1C=NC1 -> C1=CN=C1.F | +46 ± 1 | 86 ± 1
FC1C=NC1 -> FN1C=CC1 | +46 ± 1 | 88 ± 1
CC(C)=C1N=CC(Cl)=C(S)O1 -> CC(C)=C=N/C=C(/Cl)C(=O)S | +14 ± 1 | 23 ± 1
CC(C)=C1N=CC(Cl)=C(S)O1 -> CC(C)=C(O)/N=C\C(Cl)=C=S | +24 ± 1 | 42 ± 1
CC(C)=C1N=CC(Cl)=C(S)O1 -> C=C(C)C1=NCC(Cl)=C(S)O1 | -2 ± 1 | 85 ± 1
C/N=C(\N)ON(C)C -> C=NC.CNC(N)=O | -38 ± 1 | 30 ± 1
C/N=C(\N)ON(C)C -> CN(C)N(C)C(N)=O | -36 ± 1 | 50 ± 2
C/N=C(\N)ON(C)C -> C=NC(=N)ON(C)C.[H][H] | +35 ± 1 | 64 ± 1
CN[C@@H]1[C@@H](C)[C@@H]1COC -> C=CC(CNC)COC | -2 ± 1 | 65 ± 1
CN[C@@H]1[C@@H](C)[C@@H]1COC -> C/C=C(/CNC)COC | -4 ± 1 | 68 ± 1
CN[C@@H]1[C@@H](C)[C@@H]1COC -> C[NH2+][C@@H]1[C-](C)[C@@H]1COC | +64 ± 1 | 68 ± 1
CC1(OC=O)C=CC1 -> C=C/C=C(\C)OC=O | -9 ± 1 | 38 ± 1
CC1(OC=O)C=CC1 -> CC1=CC(OC=O)C1 | -2 ± 1 | 40 ± 1
CC1(OC=O)C=CC1 -> CC1=CCC1.O=C=O | -18 ± 1 | 48 ± 1
CC1(OC=O)C=CC1 -> C[C@@]12C=C[C@@H]1OCO2 | +13 ± 1 | 63 ± 1
CC1(OC=O)C=CC1 -> C[C@@]12C=C[C@@H]1[C@H](O)O2 | +22 ± 1 | 65 ± 1
CN=C=C(C)C(C)N -> CC#CNC.CC=N | +32 ± 1 | 50 ± 1
CN=C=C(C)C(C)N -> C.CN=C=C(C)C=N | +10 ± 1 | 102 ± 1
CN1[C@@H](O)CC[C@@H]1P -> CNC(P)CCC=O | +9 ± 1 | 37 ± 1
CN1[C@@H](O)CC[C@@H]1P -> C[NH+]1C(P)[CH-]CC1O | +62 ± 1 | 76 ± 1
CN1[C@@H](O)CC[C@@H]1P -> CCC(P)N(C)C=O | -9 ± 1 | 87 ± 1
C[Si](C)(C)C1=C([O-])OC(=O)C1O -> C[Si](C)(C)/C(=C/C(=O)O)C(=O)[O-] | -19 ± 1 | 26 ± 1